Calculated reactions (gas phase, no zero-point energy; relative to separate molecules; closed-shell steps only; machine-learned potential)

Reactions of C[C@]1(Cl)N=C(N)C[C@@H]1O

| product | barrier (kcal/mol) |
|---|---|
| C=C1N=C(N)CC1O.Cl | 31.3 ± 0.6 |
| C[C@]1(Cl)NC(=N)C[C@@H]1O | 51.4 ± 0.6 |
| C[C@]1(Cl)NC(=[NH2+])C[C@@H]1[O-] | 56.1 ± 0.7 |
| C[C@H](O)[C@@](C)(Cl)N=C=N | 97.4 ± 0.6 |

Reactions of C=CC(=S)/C(N)=C(\Cl)C=C

| product | barrier (kcal/mol) |
|---|---|
| C=CC1(Cl)CC=C([S-])C1=[NH2+] | 27.1 ± 0.7 |
| C=C=C(Cl)C1(N)S/C1=C/C | 71.4 ± 0.7 |

Reactions of C=C(O)C(F)C(=O)C1C=C1

| product | barrier (kcal/mol) |
|---|---|
| O=C1C[C@H]2C[C@H]2C(=O)[C@@H]1F | 27.8 ± 0.7 |
| C=C=O.O/C(=C/F)C1C=C1 | 39.8 ± 0.7 |
| O=C1C[C@](O)(C2C=C2)[C@@H]1F | 40.6 ± 0.7 |
| C=C(O)/C(F)=C(\O)C1C=C1 | 71.0 ± 0.7 |
| CC(=O)C(F)C(O)=C1C=C1 | 75.2 ± 2.1 |
| C#CC(F)C(=O)C1C=C1.O | 83.1 ± 0.7 |

Reactions of C=C[C@H]1C=C[C@@]1(C)OC

| product | barrier (kcal/mol) |
|---|---|
| C=C/C=C\C=C(/C)OC | 25.2 ± 0.4 |
| C=CC1CC=C1C.C=O | 49.1 ± 0.4 |

Reactions of C=C(SC)C(C)CO

| product | barrier (kcal/mol) |
|---|---|
| C/C=C(/C)SC.C=O | 40.6 ± 0.6 |
| C/C=C(\C)SC.C=O | 42.3 ± 0.6 |
| CS[C@]1(C)OC[C@@H]1C | 63.4 ± 0.6 |
| C=C(C)C(=C)SC.O | 73.1 ± 0.6 |
| CS[C@H]1COC[C@H]1C | 77.5 ± 0.6 |
| C=C(CC)SC.C=O | 94.2 ± 0.6 |

Reactions of CC/C(C)=C(/C)CF

| product | barrier (kcal/mol) |
|---|---|
| C=C(C)C(C)(F)CC | 58.0 ± 0.6 |
| C=C(C)/C(C)=C\C.F | 61.5 ± 0.6 |
| C.C=C(C)/C(C)=C/F | 79.4 ± 2.1 |
| C.C=C(C)/C(C)=C\F | 80.6 ± 2.1 |
| CC[C@@]1(C)[C@@H](C)[C@H]1F | 81.3 ± 0.6 |
| CC(CF)C1(C)CC1 | 83.6 ± 2.1 |

Reactions of C=C(C)C(C)Br.CC(=N)C(Cl)Cl

| product | barrier (kcal/mol) |
|---|---|
| C=C(C[C@](C)(N)C(Cl)Cl)[C@H](C)Br | 34.0 ± 0.8 |
| CC(NC[C@H](C)[C@H](C)Br)=C(Cl)Cl | 44.2 ± 0.9 |

Reactions of CCC1(ON)CBC1=S

| product | barrier (kcal/mol) |
|---|---|
| C=C(CC)C(=S)BON | 12.7 ± 0.7 |